Calculated relative energies of isomers, kJ/mol (electronic energies, gas phase; best shapes found; machine-learned potential, ±2 kJ/mol)

isomer,energy
N=COBOCBr,0
[O+]#CN[BH2-]OCBr,123
BrCOBC1NO1,351
BrCO[BH-]1C2[OH+]N12,508